Computed reactions, easiest found (electronic energies, gas phase; reactants and products apart; closed-shell steps only; from a machine-learned potential)

C=C(OC)C([SiH3])CBr
- C=CC(=C)OC.[SiH3]Br: barrier 44.5 ± 0.6 kcal/mol   reaction energy -5.0 ± 0.6 kcal/mol
- C=C=CCBr.CO[SiH3]: barrier 51.1 ± 0.6 kcal/mol   reaction energy 11.6 ± 0.6 kcal/mol
- C/[O+]=C(/C)C([SiH2-])CBr: barrier 53.2 ± 0.6 kcal/mol   reaction energy 27.9 ± 0.6 kcal/mol  ([1,4] hydrogen shift)
- C=C(CC([SiH3])Br)OC: barrier 65.4 ± 0.6 kcal/mol   reaction energy -0.4 ± 0.6 kcal/mol
- CCC(=O)C([SiH3])CBr: barrier 75.8 ± 0.6 kcal/mol   reaction energy -22.0 ± 0.6 kcal/mol  ([1,3] shift of a group)
- C#CC([SiH3])CBr.CO: barrier 83.4 ± 0.6 kcal/mol   reaction energy 35.5 ± 0.6 kcal/mol  (loss of methanol)
- [SiH3][C@@H](CBr)[C@H]1CCO1: barrier 86.8 ± 0.6 kcal/mol   reaction energy 5.0 ± 0.6 kcal/mol

C#C/N=C\OC=C
- C1=CC[C@@H]2O[C@@H]2N=1: barrier 42.9 ± 0.5 kcal/mol   reaction energy 5.1 ± 0.5 kcal/mol
- C#C/N=C\CC=O: barrier 57.3 ± 0.5 kcal/mol   reaction energy -11.4 ± 0.5 kcal/mol  ([1,3] shift of a group)
- C=c1ncoc1=C: barrier 68.1 ± 0.6 kcal/mol   reaction energy -48.6 ± 0.5 kcal/mol

O=C1N=NC(Cl)=C2C=C12
- O=C=N/N=C(/Cl)C1=C=C1: barrier 18.9 ± 0.6 kcal/mol   reaction energy 3.5 ± 0.7 kcal/mol  (ring opening)
- O=C1C2=C3C(Cl)=NN1C23: barrier 47.8 ± 0.8 kcal/mol   reaction energy 27.6 ± 0.7 kcal/mol  (ring closure (ring of 4))
- N#N.O=C=C1C2=C(Cl)C12: barrier 59.1 ± 2.1 kcal/mol   reaction energy -19.4 ± 0.8 kcal/mol  (loss of nitrogen)
- O=C1NN=C(Cl)C2=C=C12: barrier 74.0 ± 1.0 kcal/mol   reaction energy -1.9 ± 0.6 kcal/mol  ([1,5] hydrogen shift)

CPN(C)C(=O)[C@@H]1O[C@@H]1C
- CC1O[PH]2(C)C1C(=O)N2C: barrier 58.8 ± 2.1 kcal/mol   reaction energy -16.6 ± 0.7 kcal/mol
- CCC(=O)C(=O)N(C)PC: barrier 62.0 ± 0.7 kcal/mol   reaction energy -22.6 ± 0.7 kcal/mol

BC(F)(S)C=C.N#C/N=C1/CO1
- FC1(C2CN=C=NC23CO3)[BH2-][SH+]1: barrier 36.4 ± 0.8 kcal/mol   reaction energy -11.4 ± 0.9 kcal/mol

ClPOC1=CCCB1
- POC1=CCCB1Cl: barrier 50.7 ± 0.6 kcal/mol   reaction energy -13.6 ± 0.6 kcal/mol
- B/C(=C\C=C)OPCl: barrier 54.8 ± 0.6 kcal/mol   reaction energy 25.9 ± 0.6 kcal/mol
- P=[O+]C1=[BH-]CCC1Cl: barrier 56.4 ± 0.7 kcal/mol   reaction energy 45.4 ± 2.1 kcal/mol  ([1,4] shift of a group)
- ClPOC1BC=CC1: barrier 59.3 ± 0.6 kcal/mol   reaction energy 4.3 ± 0.6 kcal/mol
- B1C=CCC1.O=PCl: barrier 72.9 ± 0.6 kcal/mol   reaction energy -3.0 ± 0.6 kcal/mol

C=C(S)C(N)S.CB1CNC1
- CB1CN(C[C@@H](S)[C@H](N)S)C1: barrier 43.9 ± 0.8 kcal/mol   reaction energy -23.7 ± 0.8 kcal/mol  (addition)

C=C1CCN(C(C)CC)C1
- C/C=C/C.C=C1CCNC1: barrier 74.2 ± 0.7 kcal/mol   reaction energy 20.6 ± 0.7 kcal/mol
- C.C=C1CCN(/C=C/C)C1: barrier 101.2 ± 2.1 kcal/mol   reaction energy 16.1 ± 0.7 kcal/mol  (loss of methane)
- C#CCCN(C)C(C)CC: barrier 113.8 ± 0.7 kcal/mol   reaction energy 34.0 ± 0.7 kcal/mol
- C=C1CCN(CC(C)C)C1: barrier 119.8 ± 0.7 kcal/mol   reaction energy -0.2 ± 0.7 kcal/mol